Lowest calculated barriers found (gas phase, no zero-point energy; products apart; closed-shell steps only)

{"reactant": "C=N[SiH2]N1CC(C)C1=C", "reactions_kj_mol": [{"product": "C=N[SiH2]/N=C1\\CCC1C", "barrier": 260, "reaction_energy": -18, "error": 9, "type": "[1,3] shift of a group"}, {"product": "C[C@@H]1CN2[SiH2]N=C[C@]12C", "barrier": 291, "reaction_energy": -64, "error": 3}, {"product": "C=C1[N-][SiH2][N+](=C)CC1C", "barrier": 298, "reaction_energy": 67, "error": 3, "type": "[1,3] shift of a group"}, {"product": "C=C=CC.C=N[SiH2]N=C", "barrier": 364, "reaction_energy": 162, "error": 9, "type": "retro-[2+2] cycloaddition"}, {"product": "C=C1[C@@H](C)[C@H]2CN[SiH2]N12", "barrier": 398, "reaction_energy": -58, "error": 3}]}

---

{"reactant": "CCC12C[NH+]1[BH-]2C", "reactions_kj_mol": [{"product": "C=C(CC)NBC", "barrier": 136, "reaction_energy": -182, "error": 2}, {"product": "CCC1(C)BNC1", "barrier": 168, "reaction_energy": -121, "error": 2}, {"product": "C=[N+]1[BH-](C)C1CC", "barrier": 287, "reaction_energy": -1, "error": 2}, {"product": "CBC1=NC1.CC", "barrier": 360, "reaction_energy": 137, "error": 2, "type": "loss of ethane"}]}

---

{"reactant": "CC#C/C(O)=C(/CC)N=O", "reactions_kj_mol": [{"product": "C.C=C(N=O)C(=O)C#CC", "barrier": 288, "reaction_energy": 97, "error": 9, "type": "loss of methane"}, {"product": "CC=C=C(O)C1(N=O)CC1", "barrier": 347, "reaction_energy": 68, "error": 3}]}

---

{"reactant": "CSC(C)(O)ON", "reactions_kj_mol": [{"product": "CC(=O)ON.CS", "barrier": 173, "reaction_energy": 0, "error": 2, "type": "loss of methanethiol"}, {"product": "CSC(C)=O.NO", "barrier": 183, "reaction_energy": 16, "error": 2}]}